Computed reactant, transition state and product (electronic energies, gas phase; ±1.5 kJ/mol)

NC1CCS1 → N=CCCS

Reactant (Å):
N 1.7 0.6 0.6
C 0.5 0.6 -0.1
C -0.0 -0.7 -0.5
C -1.5 -0.4 -0.3
S -1.1 1.0 0.9
H 1.7 0.1 1.5
H 2.0 1.6 0.9
H 0.6 1.3 -0.9
H 0.3 -1.5 0.3
H 0.3 -1.1 -1.5
H -2.0 -0.1 -1.2
H -2.1 -1.2 0.2

Transition state (Å), 148 kJ/mol above it:
N 1.6 0.7 0.6
C 0.8 0.5 -0.4
C 0.0 -0.8 -0.4
C -1.4 -0.3 -0.0
S -1.4 0.8 1.4
H 1.4 0.2 1.4
H 2.0 1.7 0.7
H 0.8 1.2 -1.2
H 0.4 -1.5 0.3
H 0.0 -1.2 -1.4
H -1.9 0.2 -0.9
H -2.0 -1.2 0.1

Product (Å), at 7 kJ/mol:
N 1.9 0.9 0.2
C 0.9 0.5 -0.6
C 0.2 -0.8 -0.3
C -1.2 -0.5 0.1
S -1.4 0.1 1.8
H -0.4 1.0 1.7
H 2.3 1.8 -0.1
H 0.6 1.2 -1.4
H 0.7 -1.4 0.4
H 0.2 -1.3 -1.3
H -1.7 0.2 -0.6
H -1.8 -1.4 0.1

Changing bonds at start, saddle and product (Å; atoms numbered as listed): N1–H6 1.01, 1.02, 2.77; C2–S5 1.88, 2.84, 3.33; S5–H6 2.99, 2.85, 1.34